Computed reactions and their energies (gas phase, no zero-point energy; reactants and products apart; ±0.8 kcal/mol)

# CC(=O)CF.c1ccncc1
  C/C(=C\F)OC1C=CC=CN1   ΔE 23.2 kcal/mol  (addition)
  CC1(CF)OC2C=CN1C=C2   ΔE 35.2 kcal/mol  ([4+2] cycloaddition)
  C=C(CF)OC1CC=CC=N1   ΔE 26.6 kcal/mol  (addition)
  O=C(CF)CC1C=CCC=N1   ΔE 9.9 kcal/mol  (addition)
  CC(=O)[C@H](F)[C@@H]1C=CCC=N1   ΔE 5.3 kcal/mol  (addition)
  O=C(CF)CC1C=CCN=C1   ΔE 11.8 kcal/mol  (addition)
  CC(=O)[C@H](F)[C@H]1C=CCN=C1   ΔE 7.9 kcal/mol  (addition)


# CC(=O)C(F)F.c1ccncc1
  C[C@]1(C(F)F)O[C@H]2C=C[C@@H]1C=N2   ΔE 13.0 kcal/mol  ([4+2] cycloaddition)
  C=C(OC1C=CN=CC1)C(F)F   ΔE 27.4 kcal/mol  (addition)
  C=C(OC1C=CC=NC1)C(F)F   ΔE 28.6 kcal/mol  (addition)
  C=C(OC1C=NC=CC1)C(F)F   ΔE 28.3 kcal/mol  (addition)
  CC(OC1C=CN=CC1)=C(F)F   ΔE 35.9 kcal/mol  (addition)
  CC(OC1C=CC=NC1)=C(F)F   ΔE 36.6 kcal/mol  (addition)
  O=C(CC1C=CCC=N1)C(F)F   ΔE 9.9 kcal/mol  (addition)


# CC=O.c1cc[nH]c1
  C[C@H]1O[C@@H]2C=C[C@H]1N2   ΔE 12.3 kcal/mol  ([4+2] cycloaddition)
  C[C@H](O)[C@H]1C=CN=C1   ΔE 3.4 kcal/mol  (addition)
  C[C@H](O)[C@@H]1C=CN=C1   ΔE 3.1 kcal/mol  (addition)
  C=COC1CC=CN1   ΔE 13.2 kcal/mol  (addition)
  CC(O)n1cccc1   ΔE -13.7 kcal/mol  (addition)
  CC(=O)C1C=CCN1   ΔE -1.4 kcal/mol  (addition)


# O=CCC1CC1.c1cc[nH]c1
  O[C@H](CC1CC1)[C@@H]1C=CN=C1   ΔE 1.6 kcal/mol  (addition)
  C1=CCN=C1.O/C=C\C1CC1   ΔE 21.0 kcal/mol
  O=C[C@H](C1CC1)[C@H]1C=CCN1   ΔE 4.5 kcal/mol  (addition)
  O=CCC1(C2C=CCN2)CC1   ΔE 2.1 kcal/mol  (addition)
  O[C@H](CC1CC1)[C@H]1C=C=CN1   ΔE 56.5 kcal/mol  (addition)
  CC(CC=O)Cc1ccc[nH]1   ΔE -34.6 kcal/mol